Lowest calculated barriers found (gas phase, electronic energies; reactants and products apart)

reaction, barrier, reaction energy (kJ/mol)
CN(CBr)C(C)(C)F>>C=C(C)N(C)CBr.F  182 ± 2  +65 ± 2
CN(CBr)C(C)(C)F>>Br.C=C(C)F.C=NC  250 ± 3  +192 ± 3
CN(CBr)C(C)(C)F>>C=C(C)F.CNCBr  325 ± 2  +104 ± 2
CN(CBr)C(C)(C)F>>C=NC(C)(C)F.CBr  332 ± 3  +73 ± 2
C/N=C(/S)CS(C)(=O)=O>>CNC(=S)CS(C)(=O)=O  117 ± 3  -74 ± 3
C/N=C(/S)CS(C)(=O)=O>>C=S(C)(=O)O.CN=C=S  208 ± 3  +196 ± 3
C/N=C(/S)CS(C)(=O)=O>>C/N=C(/S)C=S(C)(=O)O  249 ± 3  +176 ± 3
C/N=C(/S)CS(C)(=O)=O>>C=S(=O)(O)C/C(S)=N\C  274 ± 3  +198 ± 3
C/N=C(/S)CS(C)(=O)=O>>C=S(C)(=O)O/C(S)=N\C  301 ± 3  +211 ± 3
C=C1ON2S[C@H]1[C@H]2C>>C=C([O-])[C@H]1[S+]=N[C@@H]1C  60 ± 9  +5 ± 9
C#CCC/C(CF)=N\C>>C=C=CN(C)C(=C)CF  188 ± 3  +27 ± 3
C#CCC/C(CF)=N\C>>C#CCC/C(=C\F)NC  268 ± 3  +12 ± 3
C#CCC/C(CF)=N\C>>C#CC.C=NC(=C)CF  306 ± 9  +95 ± 3
C#CCC/C(CF)=N\C>>C#CCCC(=C)N=C.F  359 ± 3  +45 ± 3
CNC/C(=N/Br)[SiH2]N>>CNCC#N.N[SiH2]Br  103 ± 2  -173 ± 2
CNC/C(=N/Br)[SiH2]N>>CNCC(=N)[SiH](N)Br  206 ± 3  -224 ± 2
CNC/C(=N/Br)[SiH2]N>>C=C(NBr)[SiH2]N.C=N  251 ± 2  +96 ± 2
BN=C(C)N.FCCN=S>>BNC(C)(N)S/N=C/CF  76 ± 9  -150 ± 9